Easiest reactions found, calculated (gas phase, electronic energies; products apart)

C=CC1=NSC(=C=S)C1
1. C=Cc1cc([C]S)sn1; ΔE 0.89 ± 0.03 eV; barrier 2.16 ± 0.03 eV
2. C=C=C1CC(=C=S)SN1; ΔE 1.36 ± 0.03 eV; barrier 3.50 ± 0.03 eV
S=C1CCC2ON=C=C1O2
1. N#CC(=O)C(=S)CCC=O; ΔE -3.73 ± 0.03 eV; barrier 0.05 ± 0.03 eV
2. O=CCCC(=S)C#CN=O; ΔE -0.05 ± 0.03 eV; barrier 1.26 ± 0.03 eV
C=C(C)[Si](C)(C)C1=NNON1
1. C=C(C)[Si](C)(C)C(=N)/N=[NH+]\[O-]; ΔE -1.12 ± 0.03 eV; barrier 0.56 ± 0.03 eV
2. C=C(C)[Si](C)(C)c1nnon1.[H][H]; ΔE -0.57 ± 0.03 eV; barrier 2.25 ± 0.03 eV
ClC1=C(C2N=N2)CCO1
1. O=C(Cl)C1(C2N=N2)CC1; ΔE -0.20 ± 0.03 eV; barrier 2.13 ± 0.09 eV